Calculated reaction energies (gas phase, electronic energies; reactants and products apart; closed-shell steps only; from a machine-learned potential)

**C=C(OC)C(N)C(C)=N**

| product | reaction energy (eV) |
|---|---|
| CC#N.CO/C(C)=C/N | 0.43 ± 0.03 |
| C=C=N.CO/C(C)=C\N | 1.49 ± 0.03 |
| C=C=C(N)C(C)=N.CO | 1.30 ± 0.03 |
| C=C1OC[C@@](C)(N)[C@H]1N | -0.56 ± 0.03 |
| C=C(CN)OC.CC#N | 0.34 ± 0.03 |
| C.C=C(OC)C(N)C#N | 0.37 ± 0.03 |

**C=CN(N)C#C/N=C\C**

| product | reaction energy (eV) |
|---|---|
| C=C[N+](=N)/[C-]=C/N=C\C | 0.79 ± 0.03 |
| C[C@@H]1C[C@H]2C(=C=N1)N2N | 1.43 ± 0.03 |
| C=CN([NH-])C=C=[N+]=CC | 0.66 ± 0.03 |
| C=CN(N)[C@@]12[C]N1[C@@H]2C | 1.44 ± 0.03 |

**CCC(=N)SC1CCN1C**

| product | reaction energy (eV) |
|---|---|
| C=C.CCC(=N)S/C=N\C | 0.60 ± 0.03 |
| CCC(=N)S/C(CC)=N\C | -0.63 ± 0.03 |

**C=C1SN=C(CC)C1OC**

| product | reaction energy (eV) |
|---|---|
| C=O.CCc1cc(C)sn1 | -0.63 ± 0.03 |
| C=C1C=C(CC)NS1.C=O | 0.56 ± 0.03 |
| C/C=C1\N=S=C(C)C1OC | 0.84 ± 0.03 |

**C=C1CC[C@@H]2C(=O)[C@@H]2C1=C**

| product | reaction energy (eV) |
|---|---|
| C=C1C=CCCC1=C.[C-]#[O+] | -1.01 ± 0.02 |
| C=C1CC=CC(=O)C=C1C | -1.17 ± 0.02 |
| C=C1CCC=C(C=O)C1=C | -1.15 ± 0.02 |
| C=C1CCCC(=C=O)C1=C | -0.87 ± 0.02 |

**CSCCN(C)C(Br)Br**

| product | reaction energy (eV) |
|---|---|
| C=CSC.CNC(Br)Br | 0.77 ± 0.03 |
| C=CN(C)C(Br)Br.CS | 0.86 ± 0.03 |
| C.CN(/C=C\S)C(Br)Br | 0.68 ± 0.03 |

**C/C(=N\O)C(N)N**

| product | reaction energy (eV) |
|---|---|
| C/C(C=N)=N\O.N | 0.48 ± 0.02 |
| C[C]NO.N=CN | 2.39 ± 0.02 |
| CC(N=O)C(N)N | 0.78 ± 0.02 |

**C=CN1CO1.CC(=O)C1=NN1**

| product | reaction energy (eV) |
|---|---|
| C=C[N-]COC1(C(C)=O)N=[NH+]1 | -1.52 ± 0.09 |
| C=C/N=C\O.CC(=O)C1=NN1 | -2.44 ± 0.03 |

**C=C(CCO)C(N)(N)S**

| product | reaction energy (eV) |
|---|---|
| C=C(CCO)C(N)([NH3+])[S-] | 0.68 ± 0.03 |
| C=C(C)C(N)(N)S.C=O | 0.71 ± 0.03 |
| C=C(CCO)C(=N)N.S | 0.15 ± 0.03 |
| C=CC(=C)C(N)(N)S.O | 0.43 ± 0.03 |
| NC(N)(S)C1CCOC1 | -0.49 ± 0.03 |

**CC/C(C)=C(/O)C(C)(N)OC**

| product | reaction energy (eV) |
|---|---|
| CC/C(C)=C(/O)C(C)=N.CO | 0.48 ± 0.03 |

**C[C@@]1(Cl)ON2CS[C@@H]21**

| product | reaction energy (eV) |
|---|---|
| CC(=O)/C=N\CSCl | -1.99 ± 0.02 |
| C1=NCS1.CC(=O)Cl | -1.79 ± 0.02 |
| C=C1ON2CSC12.Cl | 0.87 ± 0.02 |
| CC1(Cl)C=[N+](C[S-])O1 | 1.22 ± 0.02 |

**C/C(OC#N)=C(\O)SNO**

| product | reaction energy (eV) |
|---|---|
| CC(OC#N)C(O)=S.N=O | 0.42 ± 0.03 |
| C=C=C(O)SNO.N=C=O | 0.31 ± 0.03 |
| CC1(C(=O)SNO)OC1=N | -0.26 ± 0.03 |
| ONS/C(O)=C1/CN[C]O1 | 0.59 ± 0.03 |